Substituent effects on [R]C(=O)CC(=O)[O-] ([1,3] shift of a group), calculated (gas phase, electronic energies; lowest routes found; from a machine-learned potential)

R = 2-hydroxyethyl: O=C([O-])CC(=O)CCO → C=C([O-])OC(=O)CCO

barrier, kcal/mol
Nc1ccc(C(=O)CC(=O)[O-])cc1 → C=C([O-])OC(=O)c1ccc(N)cc1: 37.4 ± 0.9
NC(=O)C(=O)CC(=O)[O-] → C=C([O-])OC(=O)C(N)=O: 39.0 ± 0.6
O=CC(=O)CC(=O)[O-] → C=C([O-])OC(=O)C=O: 30.5 ± 0.3
COc1ccc(C(=O)CC(=O)[O-])cc1 → C=C([O-])OC(=O)c1ccc(OC)cc1: 36.9 ± 0.6
O=C([O-])CC(=O)C1CC1 → C=C([O-])OC(=O)C1CC1: 37.7 ± 0.4
CC(=O)C(=O)CC(=O)[O-] → C=C([O-])OC(=O)C(C)=O: 34.3 ± 0.4
COC(=O)CC(=O)[O-] → C=C([O-])OC(=O)OC: 44.5 ± 0.3
O=C([O-])CC(=O)CCl → C=C([O-])OC(=O)CCl: 34.5 ± 0.6
O=C([O-])CC(=O)c1ccc(F)cc1 → C=C([O-])OC(=O)c1ccc(F)cc1: 35.5 ± 0.9
O=C([O-])CC(=O)c1ccncc1 → C=C([O-])OC(=O)c1ccncc1: 33.0 ± 0.8
O=C([O-])CC(=O)CCO → C=C([O-])OC(=O)CCO: 39.1 ± 0.4
O=C([O-])CC(=O)C(F)F → C=C([O-])OC(=O)C(F)F: 33.5 ± 0.6
C=CC(=O)CC(=O)[O-] → C=CC(=O)OC(=C)[O-]: 39.2 ± 0.3
O=C([O-])CC(=O)CF → C=C([O-])OC(=O)CF: 36.3 ± 0.6
C=C(C)C(=O)CC(=O)[O-] → C=C([O-])OC(=O)C(=C)C: 35.4 ± 0.4
CP(C)C(=O)CC(=O)[O-] → C=C([O-])OC(=O)P(C)C: 35.9 ± 0.6
O=C([O-])CC(=O)C1CO1 → C=C([O-])OC(=O)C1CO1: 36.0 ± 0.4
COC(=O)C(=O)CC(=O)[O-] → C=C([O-])OC(=O)C(=O)OC: 33.8 ± 0.4
C=CCC(=O)CC(=O)[O-] → C=CCC(=O)OC(=C)[O-]: 36.4 ± 0.4
C#CCC(=O)CC(=O)[O-] → C#CCC(=O)OC(=C)[O-]: 37.1 ± 0.4
CSC(=O)CC(=O)[O-] → C=C([O-])OC(=O)SC: 40.9 ± 0.6
COCC(=O)CC(=O)[O-] → C=C([O-])OC(=O)COC: 36.1 ± 0.4
N#CCC(=O)CC(=O)[O-] → C=C([O-])OC(=O)CC#N: 36.9 ± 0.6
CC(C)C(=O)CC(=O)[O-] → C=C([O-])OC(=O)C(C)C: 36.9 ± 0.4
NCC(=O)CC(=O)[O-] → C=C([O-])OC(=O)CN: 35.9 ± 0.6
O=C([O-])CC(=O)CC(=O)O → C=C([O-])OC(=O)CC(=O)O: 37.5 ± 0.4
N#Cc1ccc(C(=O)CC(=O)[O-])cc1 → C=C([O-])OC(=O)c1ccc(C#N)cc1: 32.8 ± 1.0
Cc1ccc(C(=O)CC(=O)[O-])cc1 → C=C([O-])OC(=O)c1ccc(C)cc1: 35.9 ± 0.5
O=C([O-])CC(=O)c1cccs1 → C=C([O-])OC(=O)c1cccs1: 37.2 ± 0.8
CC(=O)CC(=O)[O-] → C=C([O-])OC(C)=O: 37.5 ± 0.3
O=C([O-])CC(=O)c1ccccc1 → C=C([O-])OC(=O)c1ccccc1: 35.5 ± 0.5
CC#CC(=O)CC(=O)[O-] → C=C([O-])OC(=O)C#CC: 36.0 ± 0.4
O=CCC(=O)[O-] → C=C([O-])OC=O: 35.6 ± 0.2
O=C([O-])CC(=O)c1ccco1 → C=C([O-])OC(=O)c1ccco1: 36.8 ± 0.4
CC(C)(C)C(=O)CC(=O)[O-] → C=C([O-])OC(=O)C(C)(C)C: 35.2 ± 0.4
O=C([O-])CC(=O)B(O)O → C=C([O-])OC(=O)B(O)O: 39.8 ± 0.7